Calculated reactions, lowest barriers found (gas phase, electronic energies; products apart; machine-learned potential, ±0.7 kcal/mol)

reaction, reaction energy, barrier (kcal/mol)
CCO[C@@H]1C=C(F)[C@H](Cl)S1 >> CCO/C=C/C(F)(Cl)C=S  16.2  44.6
CCO[C@@H]1C=C(F)[C@H](Cl)S1 >> CCO/C=C/C(F)C(=S)Cl  12.0  60.1
CCO[C@@H]1C=C(F)[C@H](Cl)S1 >> CCO.FC1=C=CSC1Cl  72.2  78.6
C=C1CC[C@@H](C)[C@@]1(N)F >> C=C1CCC(C)C1=N.F  11.6  38.8
C=C1CC[C@@H](C)[C@@]1(N)F >> C=CCCC(C)C(=N)F  12.1  99.4